Loss of ammonia, calculated barrier and reaction energy (gas phase, electronic energies; products apart; closed-shell steps only; machine-learned potential, ±0.6 kcal/mol)

(barrier, reaction energy; kcal/mol)
NC(=O)CO[SiH2]O → N.O=C1CO[SiH2]O1: 46, +18
C=CC(C=C)CN → C=CC(=C)C=C.N: 58, +9
C=C=CCOCSN → C=C=CCOC=S.N: 61, -4
C/C=C1\C[C@@H](N)[C@@H](CO)N1 → C/C=C1\C=CC(CO)N1.N: 67, +12
C[C@@]1(Cl)C(=O)C[C@@H](N)C=C1N → CC1(Cl)C(=N)C=CCC1=O.N: 71, +12
NC(=O)[SiH2]OCCCO → N.O=C=[SiH]OCCCO: 76, +44